Computed reactant, transition state and product (electronic energies, gas phase; ±0.6 kcal/mol)

C[SiH](C)SC(Br)CN → C[SiH](C)Br.NCC=S

Start (Å)
C 1.97 -0.25 -2.70
Si 1.53 -0.05 -0.91
C 1.31 1.73 -0.43
S -0.32 -1.11 -0.68
C -0.93 -0.46 0.88
Br 0.25 -0.89 2.40
C -2.33 -1.02 1.16
N -3.00 -0.51 2.33
H 1.20 0.19 -3.34
H 2.92 0.24 -2.91
H 2.07 -1.30 -2.97
H 2.57 -0.67 -0.06
H 0.50 2.20 -0.99
H 2.23 2.28 -0.64
H 1.11 1.84 0.64
H -0.94 0.63 0.87
H -2.26 -2.11 1.23
H -2.93 -0.79 0.28
H -3.11 0.50 2.27
H -2.45 -0.70 3.16

Saddle point (Å), 40.6 kcal/mol above the start
C 2.14 -0.61 -2.18
Si 1.62 -0.00 -0.49
C 1.25 1.82 -0.39
S -0.69 -0.73 -1.17
C -1.32 -0.28 0.31
Br 0.60 -0.94 1.67
C -2.53 -0.93 0.92
N -2.88 -0.51 2.26
H 1.48 -0.25 -2.96
H 3.16 -0.26 -2.37
H 2.16 -1.70 -2.22
H 2.86 -0.24 0.28
H 0.43 2.11 -1.04
H 2.15 2.36 -0.69
H 1.02 2.12 0.64
H -1.11 0.72 0.67
H -2.39 -2.01 0.89
H -3.36 -0.71 0.25
H -3.09 0.48 2.29
H -2.11 -0.68 2.90

Product (Å), 6.6 kcal/mol from the start
C 2.49 -1.05 -1.29
Si 2.30 -0.05 0.25
C 1.53 1.60 -0.06
S -1.40 -0.36 -1.90
C -2.17 0.22 -0.60
Br 0.98 -1.20 1.65
C -3.07 -0.56 0.31
N -2.75 -0.39 1.72
H 1.53 -1.16 -1.80
H 3.18 -0.55 -1.98
H 2.88 -2.05 -1.08
H 3.58 0.08 0.97
H 0.60 1.49 -0.62
H 2.21 2.22 -0.66
H 1.33 2.13 0.87
H -2.03 1.27 -0.32
H -3.02 -1.61 0.04
H -4.10 -0.22 0.15
H -2.91 0.55 2.03
H -1.77 -0.60 1.88

Bond lengths, start to saddle to product (Å; atoms in order): Si2–S4 2.15, 2.52, 4.29; C5–Br6 1.97, 2.44, 4.13; Si2–Br6 3.64, 2.56, 2.24